Computed barriers and reaction energies (gas phase, electronic energies; products apart; closed-shell steps only; ±0.8 kcal/mol)

CCCOC(=O)/[CH:2]=[CH:1]/[SiH3:3]>>CCCOC(=O)[CH:2]1[CH2:1][SiH2:3]1
broken Si3–H4; formed C1–H4, C2–Si3
reaction energy 5.6 kcal/mol   Ea = 58.9 kcal/mol

O=[C:2](/C=[CH:1]\Br)[O:3][CH2:4]c1ccc(Cl)cc1>>Clc1ccc([CH:4]=[O:3])cc1.O=[C:2]=C[CH2:1]Br
broken C2–O3, C4–H5; formed C1–H5
reaction energy 21.6 kcal/mol   Ea = 58.9 kcal/mol

O=[C:2](/[CH:1]=C\Br)[O:3]Cc1ccc(Cl)cc1>>Clc1ccc(C[OH:3])cc1.O=[C:2]=[C:1]=CBr
broken C1–H4, C2–O3; formed O3–H4
reaction energy 50.3 kcal/mol   Ea = 76.8 kcal/mol

Clc1cc[c:3](COC(/[CH:1]=C\Br)=[O:2])[cH:4]c1>>ClC1=C[CH2:4][C:3]2(C=C1)COC(=[C:1]=CBr)[O:2]2
broken C1–H5; formed O2–C3, C4–H5
reaction energy 61.0 kcal/mol   Ea = 87.0 kcal/mol

Clc1ccc([CH2:4][O:3][C:1](/C=C\Br)=[O:2])cc1>>Br/C=C\[C:1][OH:2].Clc1ccc([CH:4]=[O:3])cc1
broken C1–O3, C4–H5; formed O2–H5
reaction energy 79.1 kcal/mol   Ea = 98.0 kcal/mol

CN(C)COC(/C=C\[CH:2](F)F)=[O:1]>>CN(C)CO/C(=C/C=[C:2](F)F)[OH:1]
broken C2–H3; formed O1–H3
reaction energy 26.2 kcal/mol   Ea = 55.1 kcal/mol

CN(C)COC(/C=[CH:1]\C(F)F)=[O:2]>>CN(C)COC1=C[CH:1](C(F)F)[O:2]1
formed C1–O2
reaction energy 36.9 kcal/mol   Ea = 64.5 kcal/mol

CN(C)COC(=O)/[CH:2]=[CH:1]\[CH:3](F)F>>CN(C)COC(=O)[CH:2]1[CH2:1][C:3]1(F)F
broken C3–H4; formed C1–H4, C2–C3
reaction energy 13.3 kcal/mol   Ea = 82.0 kcal/mol

C[N:3]([CH2:2][O:1]C(=O)/C=C\C(F)F)[CH3:4]>>C[N:3]=[CH2:2].O=C(/C=C\C(F)F)[O:1][CH3:4]
broken O1–C2, N3–C4; formed O1–C4
reaction energy 20.0 kcal/mol   Ea = 101.5 kcal/mol

O=C(OCC([CH3:3])=[CH2:4])/[CH:2]=[CH:1]/Cl>>O=C1OCC(=[CH2:3])[CH2:4][CH:1](Cl)[CH2:2]1
broken C3–H5; formed C1–C4, C2–H5
reaction energy -12.5 kcal/mol   Ea = 52.4 kcal/mol

CC([CH2:3]OC(=O)/[CH:2]=[CH:1]/Cl)=[CH2:4]>>CC1=[CH:3]OC(=O)[CH2:2][CH:1](Cl)[CH2:4]1
broken C3–H5; formed C1–C4, C2–H5
reaction energy -16.2 kcal/mol   Ea = 52.8 kcal/mol